Partners for CSC(=O)CCN: lowest calculated barriers found (electronic energies, gas phase; reactants and products apart; from a machine-learned potential, ±0.7 kcal/mol)

| partner | products | barrier (kcal/mol) | reaction energy (kcal/mol) |
|---|---|---|---|
| vinyl alcohol | CSC(O)(CC=O)CCN | 25.5 | -13.3 |
| pyrrole | CS[C@@]1(CCN)O[C@H]2C=C[C@@H]1N2 | 35.6 | 27.3 |
| hydrogen fluoride | CSC(O)(F)CCN | 36.4 | -1.8 |
| ammonia | CS.NCCC(N)=O | 37.4 | -3.1 |
| isoprene | CSC1(CCN)CC(C)=CCO1 | 37.8 | -12.1 |
| boron trifluoride | C[S+](/C(O)=C/CN)[B-](F)(F)F | 44.6 | 8.8 |